Computed reactions and barriers (electronic energies, gas phase; closed-shell steps only; from a machine-learned potential)

reactant: C/N=C1\N[O:1][C@@H:2]([OH:3])[C@H]1CO
product: C/N=C(\N[OH:1])C(CO)[CH:2]=[O:3]
bonds: broken O1-C2, O3-H4; formed O1-H4
barrier: 45 ± 1 kcal/mol
reaction energy: 7 ± 1 kcal/mol

---

reactant: Cl[C@@:2]1(C(Br)=[O:1])C[C@:3]12[CH2:4][O:5]2
product: Cl[C:2]1=C(Br)[O:1][CH2:4][C:3](=[O:5])C1
bonds: broken C2-C3, C4-O5; formed O1-C4
barrier: 31 ± 1 kcal/mol
reaction energy: -34 ± 1 kcal/mol

reactant: O=C(Br)[C@:1]1(Cl)C[C@:2]12[CH2:3][O:4]2
product: O=C(Br)[C:1]1(Cl)C[C:2](=[O:4])[CH2:3]1
bonds: broken C1-C2, C3-O4; formed C1-C3
barrier: 38 ± 2 kcal/mol
reaction energy: -41 ± 1 kcal/mol

reactant: Cl[C@@:2]1(C(Br)=[O:1])[CH2:3][C@:4]12CO2
product: Cl[C:2](=C(\Br)[OH:1])/[CH:3]=[C:4]1\CO1
bonds: broken C2-C4, C3-H5; formed O1-H5
barrier: 49 ± 1 kcal/mol
reaction energy: 5 ± 1 kcal/mol

reactant: O=C(Br)[C@]1(Cl)[CH2:1][C@:2]12C[O:3]2
product: O=C(Br)C1(Cl)[CH:1]=[C:2]1C[OH:3]
bonds: broken C1-H4, C2-O3; formed O3-H4
barrier: 78 ± 1 kcal/mol
reaction energy: -2 ± 1 kcal/mol

---

reactant: CC(F)(/C=C\[PH2:3])/[CH:2]=[CH:1]/C
product: C[C@]1(F)C=C[PH:3][C@@H:1](C)[CH2:2]1
bonds: broken P3-H4; formed C1-P3, C2-H4
barrier: 46 ± 1 kcal/mol
reaction energy: -26 ± 1 kcal/mol